Calculated reactions, lowest barriers found (electronic energies, gas phase; products apart; closed-shell steps only; machine-learned potential, ±0.6 kcal/mol)

{
  "reactant": "C=C1N=C(SC)CO1",
  "reactions_kcal_mol": [
    {
      "product": "C=C1OCC(=S)N1C",
      "barrier": 65,
      "reaction_energy": -6,
      "type": "[1,3] shift of a group"
    },
    {
      "product": "C=C=NC(C=O)SC",
      "barrier": 68,
      "reaction_energy": 26
    },
    {
      "product": "CSc1coc(C)n1",
      "barrier": 73,
      "reaction_energy": -14,
      "type": "[1,5] hydrogen shift"
    },
    {
      "product": "C#C/N=C(\\CO)SC",
      "barrier": 87,
      "reaction_energy": 36
    }
  ]
}

{
  "reactant": "CN[C@@H](N)[C@@](O)(Br)OC",
  "reactions_kcal_mol": [
    {
      "product": "CNC(N)C(=O)Br.CO",
      "barrier": 48,
      "reaction_energy": 14,
      "type": "loss of methanol"
    },
    {
      "product": "CN.COC(O)(Br)C=N",
      "barrier": 55,
      "reaction_energy": 21,
      "type": "loss of methylamine"
    },
    {
      "product": "C/N=C/C(O)(Br)OC.N",
      "barrier": 64,
      "reaction_energy": 18,
      "type": "loss of ammonia"
    }
  ]
}

{
  "reactant": "C=C(NC)C(=O)C(C)C",
  "reactions_kcal_mol": [
    {
      "product": "C/N=C(/C)C(=O)C(C)C",
      "barrier": 67,
      "reaction_energy": 4,
      "type": "[1,3] hydrogen shift"
    }
  ]
}

{
  "reactant": "NC1=C2CCCC1CC2",
  "reactions_kcal_mol": [
    {
      "product": "C=C.C=C1CCC=C1N",
      "barrier": 32,
      "reaction_energy": -4,
      "type": "retro-[4+2] cycloaddition"
    }
  ]
}